[R]C(O)COP(=O)(O)O: calculated barriers for 5 substituents R (gas phase, no zero-point energy; lowest routes found; ±0.8 kcal/mol)

R = acetyl: CC(=O)C(O)COP(=O)(O)O → CC(=O)C(O)C[OH+]P(=O)([O-])O

barrier, kcal/mol
CC(=O)C(O)COP(=O)(O)O → CC(=O)C(O)C[OH+]P(=O)([O-])O: 44.1
CP(C)C(O)COP(=O)(O)O → CP(C)C(O)C[OH+]P(=O)([O-])O: 44.1
CC(=O)CC(O)COP(=O)(O)O → CC(=O)CC(O)C[OH+]P(=O)([O-])O: 46.6
COC(O)COP(=O)(O)O → COC(O)C[OH+]P(=O)([O-])O: 48.5
COC(=O)C(O)COP(=O)(O)O → COC(=O)C(O)C[OH+]P(=O)([O-])O: 49.3